Calculated reaction path (gas phase, no zero-point energy; ±1.9 kJ/mol)

NC=C=C=C=O → NC1C2=C1C2=O

Reactant (Å):
N -1.624 -0.373 -1.063
C -1.046 -0.024 0.173
C 0.242 0.156 0.387
C 1.493 0.309 0.610
C 2.683 0.774 0.742
O 3.797 1.092 0.904
H -2.394 -1.015 -0.954
H -0.954 -0.750 -1.716
H -1.735 0.200 0.974

Transition state (Å), 211 kJ/mol above it:
N -1.283 0.504 -0.647
C -0.653 -0.428 0.059
C 0.711 -0.678 0.002
C 0.983 -0.243 1.373
C 1.928 0.003 0.295
O 3.006 0.348 -0.089
H -2.213 0.789 -0.398
H -0.769 1.077 -1.293
H -1.247 -1.001 0.756

Product (Å), at +149 kJ/mol:
N -1.365 0.467 -0.542
C -0.505 -0.373 0.208
C 0.769 -0.798 -0.380
C 0.725 0.141 0.859
C 1.901 -0.073 0.085
O 3.069 0.118 -0.022
H -2.188 0.727 -0.021
H -0.899 1.292 -0.890
H -1.045 -1.131 0.760

Bond lengths, start to saddle to product (Å; atoms in order): C2-C4 2.60, 2.11, 1.48; C3-C5 2.54, 1.43, 1.42


C[C@@]1(O)BN[C@@H]1O → B=N.C/C(O)=C/O (retro-[2+2] cycloaddition)

Reactant (Å):
C -1.408 0.761 -0.673
C -0.145 0.444 0.087
O 0.711 1.599 0.133
B -0.152 -0.447 1.430
N 0.644 -1.410 0.820
C 0.701 -0.744 -0.489
O 1.967 -0.420 -0.945
H -1.999 1.509 -0.144
H -2.022 -0.133 -0.793
H -1.165 1.152 -1.661
H 0.617 2.014 0.991
H -0.611 -0.387 2.524
H 1.050 -2.303 1.043
H 0.204 -1.322 -1.267
H 2.178 0.433 -0.541

Transition state (Å), 166 kJ/mol above it:
C -1.430 0.869 -0.612
C -0.096 0.422 -0.057
O 0.823 1.515 0.045
B -0.148 -0.542 1.282
N 1.068 -1.164 1.366
C 0.573 -0.629 -0.813
O 1.757 -0.458 -1.274
H -1.929 1.493 0.124
H -2.067 0.006 -0.807
H -1.309 1.435 -1.534
H 1.238 1.431 0.910
H -1.187 -0.669 1.871
H 1.180 -1.863 2.093
H 0.068 -1.526 -1.144
H 2.026 0.427 -0.937

Product (Å), at +72 kJ/mol:
C -1.274 1.084 -0.386
C -0.008 0.411 -0.785
O 1.173 0.885 -0.230
B 0.307 -1.202 2.080
N 0.597 -0.146 2.664
C 0.103 -0.561 -1.692
O 1.293 -1.128 -2.034
H -1.443 0.996 0.689
H -2.121 0.640 -0.904
H -1.235 2.147 -0.628
H 1.104 0.805 0.729
H 0.043 -2.171 1.489
H 0.804 0.603 3.279
H -0.742 -0.952 -2.234
H 1.965 -0.663 -1.521

Changing bonds at start, saddle and product (Å; atoms numbered as listed): C2-B4 1.61, 1.65, 3.30; N5-C6 1.47, 2.30, 4.40


CC(=O)CC1CC(=O)OC1=O → CC1=C[C@H]2CC(=O)O[C@@]2(O)O1

Reactant (Å):
C -0.269 1.682 -0.799
C -0.623 1.378 -2.236
O -0.371 2.006 -3.212
O -1.337 0.196 -2.304
C -1.500 -0.350 -1.053
O -2.003 -1.416 -0.887
C -1.005 0.618 0.005
C -0.216 -0.107 1.083
C 0.932 -0.918 0.518
C 1.691 -1.779 1.486
O 1.192 -0.882 -0.665
H -0.570 2.701 -0.569
H 0.812 1.612 -0.705
H -1.904 1.042 0.458
H 0.183 0.603 1.811
H -0.868 -0.783 1.640
H 2.621 -2.113 1.037
H 1.077 -2.648 1.727
H 1.886 -1.248 2.416

Transition state (Å), 221 kJ/mol above it:
C -0.082 1.701 -0.849
C -0.581 1.394 -2.238
O -0.475 1.938 -3.274
O -1.341 0.137 -2.186
C -1.339 -0.246 -0.949
O -1.773 -1.349 -0.552
C -0.877 0.754 0.057
C -0.272 -0.094 1.138
C 0.816 -0.853 0.643
C 1.688 -1.654 1.575
O 0.992 -0.930 -0.596
H -0.222 2.758 -0.645
H 0.978 1.455 -0.831
H -1.779 1.256 0.421
H -0.360 0.184 2.177
H -1.352 -1.258 0.469
H 2.672 -1.772 1.127
H 1.258 -2.646 1.710
H 1.776 -1.182 2.552

Product (Å), at +44 kJ/mol:
C -0.464 1.949 -0.621
C -0.025 1.291 -1.911
O 0.495 1.793 -2.859
O -0.338 -0.038 -1.878
C -0.927 -0.410 -0.642
O -2.226 -0.788 -0.829
C -0.779 0.787 0.311
C 0.357 0.311 1.167
C 0.639 -0.957 0.867
C 1.631 -1.908 1.415
O -0.159 -1.476 -0.133
H -1.344 2.551 -0.845
H 0.319 2.609 -0.261
H -1.699 0.939 0.872
H 0.847 0.893 1.929
H -2.242 -1.492 -1.485
H 2.306 -2.242 0.628
H 1.127 -2.786 1.818
H 2.208 -1.434 2.205

Bond lengths, start to saddle to product (Å; atoms in order): C8-H16 1.09, 1.72, 4.13; C5-O11 2.77, 2.45, 1.41; O6-H16 2.84, 1.11, 0.96